Loss of propene, calculated (gas phase, electronic energies; products apart; closed-shell steps only)

(barrier, reaction energy; kJ/mol)
C/C=C\SP | C=CC.P=S | 218 ± 8 | +73 ± 2
C=NC(C)(O)C(C)C | C/N=C(/C)O.C=CC | 235 ± 2 | +66 ± 2
C#CC(CCC)C(C)=O | C=C=CC(C)=O.C=CC | 243 ± 2 | +83 ± 2
C=NC(SC)C(C)C | C/N=C/SC.C=CC | 244 ± 2 | +80 ± 2
C#CC(CCC)C(C)=O | C#C/C=C(/C)O.C=CC | 254 ± 2 | +110 ± 2